Loss of ammonia: 6 computed examples (gas phase, no zero-point energy; products apart; closed-shell steps only; from a machine-learned potential, ±0.6 kcal/mol)

(barrier, reaction energy; kcal/mol)
- CCC[C@H](C)COC[C@H](N)O → CCCC(C)COCC=O.N: 43.0, 14.7
- CNC(N)CC(C)(C)Cl → C/N=C/CC(C)(C)Cl.N: 57.5, 8.7
- CB(C(=N)N)C(C)C → CB(C#N)C(C)C.N: 61.8, -1.6
- C[C@H]1CC[C@@H]1[C@H](C)N → C=C[C@H]1CC[C@@H]1C.N: 72.2, 16.7
- C=C/C(C)=C(/C)OC(C)(C)N → C=C/C(C)=C(/C)OC(=C)C.N: 76.8, 17.9
- C=C(N)/C(Br)=C/C → C=C=C(Br)C=C.N: 79.6, 33.9